Addition, calculated (electronic energies, gas phase; relative to separate molecules; closed-shell steps only; ±0.8 kcal/mol)

barrier, reaction energy in kcal/mol
C=C1C(=O)C1=O.NC#CC1=CC1 | N=C=C=C1CC1CC1=C(O)C1=O | -2 | -57
C=C(C)CC(=O)F.CBC | C=C(C)CC(F)OB(C)C | 8 | -44
CCC(=O)F.O=CO | CCC(O)(F)OC=O | 14 | -3
CC(=O)O.N#CCC(=O)F | CC(=O)OC(=N)CC(=O)F | 20 | -5
CP1CC=CN1.N=C1CCN1O | CP1C[C@@H]([C@]2(N)CCN2O)C=N1 | 31 | -18
NCC(=O)F.Nc1ccccc1 | N=C1C=CC=C[C@@H]1[C@](O)(F)CN | 33 | +20
Br.N#CCC(=O)F | N=C(Br)CC(=O)F | 35 | -8
C=CC(=C)C.O=C(F)CF | C=C=C(C)CC(O)(F)CF | 43 | +2
C=C(C)CC(=O)F.C=[N+]=[N-] | C#[N+][N-]C(O)(F)CC(=C)C | 46 | +17
C1=CCC=C1.O=C(F)CC1CO1 | O=C(F)C[C@@]1([C@H]2C=CCC2)CO1 | 54 | -23
C=P.CS(=O)(=O)CC(=O)F | C=PO[SH](C)(=O)CC(=O)F | 54 | +31
C=C/C=C/OC.O=C(F)CCCO | CO/C=C/C(C)OCCCC(=O)F | 55 | -13
NCC(=O)F.Nc1ccccc1 | N=C1C=CC=C[C@@H]1O[C@@H](F)CN | 69 | +35
O=C(F)CC1CCC1.O=CO | O=C(O)OC(F)CC1CCC1 | 78 | -8
CCCC(=O)F.c1ccoc1 | CCC[C@@](O)(F)[C@@H]1C=C=CO1 | 95 | +65